Easiest computed reactions found for O=C(O)/C=C/CCl, by partner (electronic energies, gas phase; relative to separate molecules; ±0.7 kcal/mol)

| partner | products | barrier (kcal/mol) | reaction energy (kcal/mol) |
|---|---|---|---|
| methylborane | CBC(CCCl)C(=O)O | -2.9 | -37.3 |
| ozone | O=C(O)[C@@H]1OOO[C@H]1CCl | 4.4 | -51.1 |
| phosphaethene | CPOC(=O)/C=C/CCl | 12.7 | -33.1 |
| vinyl alcohol | OC1=C[C@@H](CCl)C[C@H](O)O1 | 27.7 | -17.4 |
| 1,3-butadiene | C=C[C@@H]1COC(O)=C[C@@H]1CCl | 33.5 | -9.3 |
| methanethiol | CSC(CCl)CC(=O)O | 49.0 | -22.5 |